[R]CC(N)(O)CC#C (loss of ammonia): calculated barriers for 9 substituents R (gas phase, no zero-point energy; products apart; lowest routes found; from a machine-learned potential, ±3 kJ/mol)

R = tert-butyl: C#CCC(N)(O)CC(C)(C)C → C#CCC(=O)CC(C)(C)C.N

| R | barrier (kJ/mol) | reaction energy (kJ/mol) |
|---|---|---|
| silyl | 172 | 37 |
| 2-furyl | 180 | 49 |
| H | 170 | 41 |
| 2-oxopropyl | 183 | 31 |
| methylsulfonyl | 181 | 45 |
| tert-butyl | 170 | 26 |
| amino | 156 | 51 |
| cyanomethyl | 181 | 40 |
| acetyl | 167 | 51 |